Calculated barriers (gas phase, electronic energies; closed-shell steps only; ±0.5 kcal/mol)

Reactant: C/C(=C\CO)COC1CC1
Product: C=C(C)CCO.O=C1CC1
Barrier: 55 kcal/mol

Reactant: C/C(=C\CO)COC1CC1
Product: C=CC(=C)COC1CC1.O
Barrier: 65 kcal/mol

Reactant: C/C(=C\CO)COC1CC1
Product: C/C=C/OC/C(C)=C/CO
Barrier: 71 kcal/mol

Reactant: C/C(=C\CO)COC1CC1
Product: C[C@H](COC1CC1)[C@@H]1CO1
Barrier: 74 kcal/mol

Reactant: C/C(=C\CO)COC1CC1
Product: C[C@H]1CO[C@H]2C[C@H]2[C@@H]1CO
Barrier: 108 kcal/mol